Computed reactant, transition state and product (electronic energies, gas phase; from a machine-learned potential, ±0.6 kcal/mol)

CCC(O)(O)CC(=O)Br → C=C(O)Br.CCC(=O)O

Reactant (Å):
C 0.666 -1.125 1.715
C 0.088 0.253 1.428
C 0.073 0.639 -0.045
O -0.476 1.925 -0.095
O 1.370 0.623 -0.603
C -0.717 -0.364 -0.885
C -0.857 0.058 -2.322
O -0.803 1.155 -2.765
Br -1.239 -1.454 -3.505
H 0.029 -1.921 1.332
H 0.760 -1.273 2.789
H 1.652 -1.235 1.269
H -0.930 0.337 1.809
H 0.673 1.021 1.936
H -0.555 2.166 -1.025
H 1.871 1.322 -0.172
H -1.729 -0.469 -0.490
H -0.242 -1.341 -0.856

Transition state (Å), 37.0 kcal/mol above it:
C 0.746 -1.186 1.669
C 0.383 0.270 1.438
C 0.444 0.739 0.015
O 0.023 1.917 -0.262
O 1.471 0.226 -0.669
C -1.341 -0.424 -0.751
C -1.195 0.213 -1.960
O -1.314 1.448 -2.164
Br -0.394 -0.825 -3.390
H 0.020 -1.854 1.213
H 0.769 -1.392 2.737
H 1.726 -1.415 1.256
H -0.601 0.517 1.827
H 1.098 0.917 1.958
H -0.618 1.903 -1.192
H 1.558 0.696 -1.509
H -1.981 0.054 -0.023
H -1.161 -1.483 -0.680

Product (Å), at +10.2 kcal/mol:
C 1.213 -0.626 2.391
C 1.006 0.828 1.965
C 0.473 0.910 0.567
O -0.646 1.291 0.281
O 1.357 0.496 -0.341
C -2.243 -0.926 -2.031
C -1.222 -0.362 -2.668
O -0.607 0.797 -2.347
Br -0.429 -1.146 -4.184
H 0.273 -1.174 2.362
H 1.598 -0.666 3.406
H 1.921 -1.123 1.732
H 0.298 1.332 2.615
H 1.956 1.361 1.995
H -0.936 1.095 -1.470
H 0.942 0.538 -1.222
H -2.670 -0.438 -1.167
H -2.649 -1.864 -2.368

Changing bonds at start, saddle and product (Å; atoms numbered as listed): C3–C6 1.53, 2.26, 4.18; O4–H15 0.96, 1.13, 1.79; O8–H15 2.03, 1.28, 0.98


C#CCC(=O)O/C(C)=[O+]\[BH2-]C → C#CCC=O.CBOC(C)=O

Reactant (Å):
C -0.203 1.648 -1.805
C -0.723 0.384 -1.169
O -1.852 0.154 -0.890
O 0.251 -0.636 -1.136
C 0.277 -1.494 -0.113
O 0.051 -1.186 1.045
C 0.662 -2.872 -0.511
C 1.235 1.853 -1.719
C 2.420 2.047 -1.659
H -0.748 2.465 -1.338
H -0.517 1.610 -2.852
H 1.523 -2.828 -1.174
H 0.878 -3.468 0.368
H -0.164 -3.311 -1.069
H 3.466 2.221 -1.588
C -1.557 0.419 2.341
B -0.097 0.350 1.716
H -2.356 0.364 1.600
H -1.729 -0.362 3.084
H -1.664 1.375 2.861
H 0.126 1.093 0.786
H 0.819 0.305 2.494

Transition state (Å), 3.1 kcal/mol above it:
C -0.133 1.743 -1.658
C -0.804 0.581 -0.954
O -1.976 0.391 -0.867
O 0.053 -0.657 -1.209
C 0.232 -1.507 -0.256
O 0.115 -1.242 0.955
C 0.605 -2.881 -0.682
C 1.276 1.922 -1.343
C 2.435 2.083 -1.061
H -0.707 2.629 -1.395
H -0.268 1.565 -2.727
H 1.415 -2.829 -1.403
H 0.889 -3.474 0.179
H -0.255 -3.330 -1.178
H 3.454 2.231 -0.803
C -1.473 0.302 2.272
B -0.101 0.207 1.495
H -2.331 0.112 1.623
H -1.511 -0.416 3.094
H -1.596 1.294 2.707
H -0.146 0.902 0.436
H 0.926 0.504 2.042

Product (Å), at -31.2 kcal/mol:
C -0.137 1.976 -1.724
C -0.396 1.779 -0.242
O -1.355 1.156 0.147
O 1.196 -0.624 -0.499
C 0.628 -1.626 -0.152
O -0.375 -1.640 0.759
C 0.891 -2.985 -0.724
C 1.072 2.740 -1.999
C 2.075 3.383 -2.168
H -1.020 2.457 -2.151
H -0.071 0.974 -2.149
H 1.651 -2.919 -1.495
H 1.210 -3.665 0.063
H -0.033 -3.376 -1.148
H 2.968 3.936 -2.338
C -1.861 -0.722 2.553
B -0.519 -0.698 1.767
H -2.697 -0.879 1.873
H -1.868 -1.532 3.289
H -2.019 0.209 3.093
H 0.335 2.213 0.460
H 0.421 -0.024 2.051

Changing bonds at start, saddle and product (Å; atoms numbered as listed): C2–O4 1.41, 1.53, 2.89; B17–H21 1.21, 1.27, 3.30; C2–H21 2.25, 1.57, 1.10


O=CC(=O)/C=C\CO → O=C/C(O)=C/C=C/O ([1,5] hydrogen shift)

Reactant (Å):
C -1.316 -0.984 -0.619
O -1.794 -1.846 -1.640
C 0.094 -0.643 -0.969
C 0.917 0.160 -0.279
C 0.512 0.818 0.962
O -0.581 0.708 1.492
C 1.533 1.715 1.651
O 2.643 1.908 1.225
H -1.915 -0.071 -0.549
H -1.351 -1.462 0.363
H -2.704 -2.071 -1.440
H 0.453 -1.108 -1.880
H 1.924 0.344 -0.622
H 1.156 2.170 2.582

Transition state (Å), 28.9 kcal/mol above it:
C -1.129 -1.131 -0.539
O -1.992 -1.496 -1.564
C 0.182 -0.829 -0.966
C 1.075 -0.100 -0.188
C 0.534 0.669 0.840
O -0.673 0.523 1.253
C 1.278 1.853 1.367
O 2.481 1.955 1.319
H -1.259 -0.045 0.261
H -1.228 -1.716 0.377
H -2.823 -1.780 -1.182
H 0.417 -1.008 -2.010
H 2.070 0.131 -0.534
H 0.635 2.610 1.843

Product (Å), at +0.4 kcal/mol:
C -1.014 -1.387 -0.769
O -1.748 -2.106 -1.660
C 0.028 -0.648 -1.173
C 0.861 0.154 -0.290
C 0.435 0.872 0.764
O -0.858 0.996 1.181
C 1.360 1.683 1.585
O 2.562 1.690 1.446
H -1.429 0.643 0.491
H -1.292 -1.484 0.275
H -2.398 -2.629 -1.189
H 0.288 -0.684 -2.224
H 1.916 0.239 -0.508
H 0.860 2.298 2.351

Bond lengths, start to saddle to product (Å; atoms in order): C1–H9 1.09, 1.36, 2.42; O6–H9 2.56, 1.28, 0.96